Calculated reaction path (gas phase, electronic energies; from a machine-learned potential, ±1.1 kJ/mol)

C#CCOC → C=C=C.C=O (loss of formaldehyde)

11
reactant, positions in Å
C 1.1 0.1 0.5
C 0.6 -1.0 -0.4
C 0.3 -1.9 -1.2
O 0.2 1.1 0.8
C -1.1 1.0 0.3
H 1.5 -0.4 1.4
H 2.0 0.5 -0.0
H -0.0 -2.7 -1.8
H -1.3 1.9 -0.3
H -1.8 1.0 1.1
H -1.3 0.2 -0.3

11
transition state, 179 kJ/mol above the reactant
C 1.4 -0.0 0.5
C 0.9 -1.0 -0.3
C -0.2 -1.3 -0.9
O 0.0 1.1 0.8
C -1.1 0.9 0.2
H 1.6 -0.3 1.6
H 2.1 0.7 0.1
H -0.6 -2.0 -1.5
H -1.4 1.5 -0.6
H -1.9 0.5 0.8
H -0.9 -0.3 -0.5

11
product, -7 kJ/mol relative to the reactant
C 1.4 -0.5 0.2
C 0.5 -1.0 -0.5
C -0.5 -1.5 -1.2
O -0.3 2.5 1.6
C -0.8 1.7 0.9
H 1.6 -0.8 1.2
H 2.1 0.2 -0.2
H -0.4 -2.4 -1.8
H -0.8 1.8 -0.2
H -1.4 0.8 1.3
H -1.5 -1.0 -1.2

Changing bonds at start, saddle and product (Å; atoms numbered as listed): C1-O4 1.42, 1.81, 3.79; C5-H11 1.09, 1.38, 3.53; C3-H11 2.73, 1.30, 1.08